Loss of acetone, calculated (gas phase, electronic energies; products apart; closed-shell steps only; from a machine-learned potential, ±2 kJ/mol)

barrier, reaction energy in kJ/mol
- C=C(C)OC(O)(S)CC → CC(C)=O.CCC(O)=S: 100, -49
- C=C(C)OC(O)(S)CC → CC(C)=O.CCC(=O)S: 104, -59
- C=C(C)OC1(OC)CCC1 → CC(C)=O.COC1=CCC1: 181, 25
- CC(C)CC(C)(C)O → CC(C)=O.CC(C)C: 356, 33